Calculated reaction energies (electronic energies, gas phase; relative to separate molecules; ±0.8 kcal/mol)

{
  "reactant": "C1=CCC=C1.CC(=O)C1CN1",
  "reactions_kcal_mol": [
    {
      "product": "C[C@](O)(C1C=CC=C1)[C@@H]1CN1",
      "reaction_energy": -11.4,
      "type": "addition"
    },
    {
      "product": "O=C(C[C@H]1C=CCC1)[C@@H]1CN1",
      "reaction_energy": -18.7,
      "type": "addition"
    },
    {
      "product": "O=C(C[C@H]1C=CCC1)[C@H]1CN1",
      "reaction_energy": -17.8,
      "type": "addition"
    },
    {
      "product": "CC(=O)[C@H]1N[C@H]1[C@@H]1C=CCC1",
      "reaction_energy": -20.9,
      "type": "addition"
    },
    {
      "product": "CC(=O)[C@]1([C@@H]2C=CCC2)CN1",
      "reaction_energy": -20.0,
      "type": "addition"
    }
  ]
}

{
  "reactant": "O=C=C=C(Cl)C(O)=C=O",
  "reactions_kcal_mol": [
    {
      "product": "O=C=C1C(=O)C(O)=C1Cl",
      "reaction_energy": -10.2,
      "type": "ring closure (ring of 4)"
    },
    {
      "product": "O=c1oc#cc(Cl)c1O",
      "reaction_energy": 32.5,
      "type": "ring closure (ring of 6)"
    }
  ]
}

{
  "reactant": "N=CC(N)S.O=C=C=C(O)O",
  "reactions_kcal_mol": [
    {
      "product": "N=CC(S)NC(=O)C=C(O)O",
      "reaction_energy": -52.3,
      "type": "addition"
    },
    {
      "product": "N=CC(S)NC(O)=C=C(O)O",
      "reaction_energy": -1.2,
      "type": "addition"
    },
    {
      "product": "N/C(S)=C\\NC(O)=C=C(O)O",
      "reaction_energy": -5.7,
      "type": "addition"
    }
  ]
}